[3,3] sigmatropic shift, calculated barrier and reaction energy (gas phase, electronic energies; closed-shell steps only; ±0.6 kcal/mol)

(barrier, reaction energy; kcal/mol)
O=C=CCOc1ccccc1 | C=CC(=O)C1C=CC=CC1=O | 34 | +6
CC(=O)CCC(=C=O)S(C)=O | C=C(C)OC(=O)C(=C)S(C)=O | 48 | +1
CC(=O)OCC(N)=C=O | C=C(N)C(=O)OC(C)=O | 21 | -21
CC(=C=O)Cc1ccccc1 | C=C(C)C(=O)C1C=C=CC=C1 | 102 | +72
CC(=O)NCC(Cl)=C=O | C=C(Cl)C(=O)OC(C)=N | 30 | -3
C=CCC(C)=C=O | C=CCOC#CC | 57 | +38
C=C=C(CS)ON=C=N | C=C(NC#N)C(=O)CS | 13 | -78
C=C1CCC(=O)SP1 | C=C1COC(=C)SP1 | 58 | +27
O=C=CCCc1ccccc1 | C=CC(=O)C1C=CC=CC1=C | 54 | +26
C=C(CN)CCC(=N)CS | C=C(CN)CNC(=C)CS | 46 | +7